Isomers, calculated energies in eV (electronic energies, gas phase; best shapes found)

| isomer | energy |
|---|---|
| C=C/N=C1\CC=CCO1 | 0.00 |
| C=C=NC(=O)CCC=C | 0.21 ± 0.03 |
| C1=CCC2(CC=N2)OC1 | 0.31 ± 0.03 |
| C/C=N/[C@@]12C[C@@H]1C=CO2 | 0.35 ± 0.03 |
| C=CN=C=C/C=C\CO | 1.04 ± 0.03 |

| isomer | energy |
|---|---|
| S/C=C1\OCC(S)O1 | 0.00 |
| OC(S)COC#CS | 1.63 ± 0.02 |
| O[C@@H]1CO[C@H]([C]S)S1 | 1.74 ± 0.02 |
| O[C@@H]1CO[C@@H]([C]S)S1 | 1.84 ± 0.02 |
| O[C@@H]1CO[C][C@H](S)S1 | 1.89 ± 0.02 |
| OC(S)COC1=CS1 | 2.04 ± 0.02 |

| isomer | energy |
|---|---|
| C=NCC(=O)CC(C)=N | 0.00 |
| CC(=N)CC1=CNCO1 | 0.13 ± 0.03 |
| C=C1CC2(CNCO2)N1 | 0.49 ± 0.03 |
| CC(=N)CC1[CH-][NH+]=CO1 | 1.63 ± 0.03 |

| isomer | energy |
|---|---|
| CC/C(N)=C(\CC)CN | 0.00 |
| CC[C@@]1(N)CC[C@H]1CN | 0.36 ± 0.03 |
| CC[C@@H](N)[C@]1(CC)CN1 | 0.62 ± 0.03 |

| isomer | energy |
|---|---|
| C/C(C=O)=N/NCN | 0.00 |
| CC(=C/O)/N=N/CN | 0.28 ± 0.02 |
| CC1=NN(CN)C1O | 0.79 ± 0.02 |

| isomer | energy |
|---|---|
| C=C1CC=NC=C1CC | 0.00 |
| C=C1C=CN2CC12CC | 0.74 ± 0.03 |
| CCC12CCC1=CC=N2 | 0.74 ± 0.03 |
| CCC12CN=CC=C1C2 | 1.49 ± 0.03 |
| CC[C@@]12C(C)=C[C@H]3[C@@H]1N32 | 1.59 ± 0.03 |

| isomer | energy |
|---|---|
| FCNC1COC1 | 0.00 |
| FCNCC1CO1 | 0.01 ± 0.02 |
| FCN[C-]1C[OH+]C1 | 3.68 ± 0.02 |

| isomer | energy |
|---|---|
| C=C(CC=O)C(C)=C=O | 0.00 |
| CC1=C2COC2CC1=O | 0.39 ± 0.02 |
| CC(=C=O)[C@@]12CO[C@@H]1C2 | 1.53 ± 0.02 |

| isomer | energy |
|---|---|
| CC(=O)CC(C)C | 0.00 |
| CCC(=O)C(C)C | 0.02 ± 0.01 |
| CC(C)=CC(C)O | 0.62 ± 0.01 |
| C=CC(O)C(C)C | 0.75 ± 0.01 |
| C[C@H](O)[C@H]1C[C@H]1C | 0.98 ± 0.01 |
| CC(C)[C@@H]1O[C@H]1C | 1.05 ± 0.01 |

| isomer | energy |
|---|---|
| C[C@@H]1C(=S)C(N)=C(F)[C@H]1C | 0.00 |
| CC1=C(F)C(N)=C(S)C1C | 0.31 ± 0.03 |
| C[C@@H]1C(S)=C(N)[C@@]2(F)C[C@@H]12 | 0.85 ± 0.03 |
| CC1=C(F)C(=[NH2+])[C@H]([S-])[C@H]1C | 1.07 ± 0.03 |
| CC(=C=S)C(C)/C(F)=C/N | 1.47 ± 0.03 |